Computed reactions, easiest found (electronic energies, gas phase; products apart; closed-shell steps only; from a machine-learned potential)

CCN1C=CCC1=N

| product | reaction energy (kJ/mol) | barrier (kJ/mol) | kind |
|---|---|---|---|
| CC[N+]1=CCC=C1[NH-] | 150 ± 2 | 231 ± 2 | [1,2] hydrogen shift |
| C=C.NC1=NC=CC1 | 95 ± 2 | 236 ± 2 | loss of ethylene |
| CCN1C=C[C@@H]2N[C@@H]21 | 124 ± 2 | 266 ± 2 |  |
| C=C.N=C1CCC=N1 | 99 ± 2 | 274 ± 2 | loss of ethylene |
| CC[NH+]1C=CC=C1[NH-] | 160 ± 2 | 300 ± 2 | hydrogen shift |
| CCN/C=C\CC#N | 32 ± 2 | 323 ± 2 |  |
| C/C=C\N(C#N)CC | 68 ± 2 | 423 ± 2 |  |


C[C@@H]1C=CO[C@H](C)/C1=N\CCl

| product | reaction energy (kJ/mol) | barrier (kJ/mol) | kind |
|---|---|---|---|
| C=C/C(=N\CCl)C(C)CC=O | 16 ± 3 | 228 ± 3 |  |
| C/C=C/C=O.CC=C=NCCl | 130 ± 3 | 255 ± 3 | retro-[4+2] cycloaddition |
| CC1=C(NCCl)C(C)OC=C1 | -26 ± 3 | 271 ± 3 | [1,3] hydrogen shift |
| C=C/C(=N\CCl)C(C)/C=C\O | 43 ± 3 | 289 ± 3 |  |


C/C(=N/CO)OC[SiH2]C(C)F

| product | reaction energy (kJ/mol) | barrier (kJ/mol) | kind |
|---|---|---|---|
| C=O.CC(=N)OC[SiH2]C(C)F | 40 ± 3 | 195 ± 3 | loss of formaldehyde |
| C/C(=[NH+]/CO)OC[SiH-]C(C)F | 227 ± 9 | 250 ± 3 | [1,5] hydrogen shift |
| C=[SiH]C(C)F.CC(=O)NCO | 36 ± 3 | 253 ± 3 |  |


COC1CC=CSC1

| product | reaction energy (kJ/mol) | barrier (kJ/mol) | kind |
|---|---|---|---|
| C=CC=S.C=COC | 164 ± 2 | 223 ± 3 | retro-[4+2] cycloaddition |
| C=C(CCC=S)OC | 65 ± 2 | 344 ± 2 |  |
| COC(C)/C=C\C=S | 72 ± 2 | 391 ± 9 |  |
| C=CC(C)SCC=O | 17 ± 2 | 407 ± 2 |  |


CNCC=C(C)C

| product | reaction energy (kJ/mol) | barrier (kJ/mol) | kind |
|---|---|---|---|
| C=CC(C)C.C=N | 72 ± 2 | 236 ± 2 |  |
| C=CC(=C)C.CN | 64 ± 2 | 315 ± 2 | loss of methylamine |
| CC1(C)CCNC1 | -68 ± 2 | 401 ± 2 |  |


CC=C1COC(=S)OC1

| product | reaction energy (kJ/mol) | barrier (kJ/mol) | kind |
|---|---|---|---|
| C=C1COC(=O)SC1C | -81 ± 3 | 159 ± 3 | [3,3] sigmatropic shift |
| C/C=C1\C=[O+]C([S-])OC1 | 226 ± 9 | 307 ± 9 | hydrogen shift |